Calculated reactions (gas phase, no zero-point energy; relative to separate molecules; closed-shell steps only; machine-learned potential, ±2 kJ/mol)

# C1=N[C@H]2N[C@H]2N1.S=C1C2=CC12Br
→ [S-]C1=C2[C@H](N3C=[NH+][C@@H]4N[C@@H]43)[C@]12Br: activation energy -12 kJ/mol  (addition)

* * *

# C=C=C1CCNCO1
→ C=CC(=O)CCN=C: activation energy 177 kJ/mol
→ C=C1CNCCC1=O: activation energy 206 kJ/mol  ([1,3] shift of a group)
→ C=C=C(O)CCN=C: activation energy 216 kJ/mol
→ CC#CCCNC=O: activation energy 283 kJ/mol
→ C=[C-]C1=CC[NH2+]CO1: activation energy 313 kJ/mol  (hydrogen shift)
→ C=C=C=CCNCO: activation energy 366 kJ/mol
→ C=C=C(C)OCN=C: activation energy 458 kJ/mol

* * *

# NC/C=C(\N)C=C=O
→ NC/C=C1/CC(=O)N1: activation energy 299 kJ/mol
→ N=C1CC(=O)C1CN: activation energy 299 kJ/mol
→ N/C=C\C1(N)C=C1O: activation energy 312 kJ/mol